Loss of hydrogen: 6 computed examples (electronic energies, gas phase; products apart; closed-shell steps only; ±0.5 kcal/mol)

(reaction energy, barrier; kcal/mol)
CC(C)(CF)S[SiH3] | CC1(CF)C[SiH2]S1.[H][H] | 20.4 | 79.9
CC(S)(S)CN | CC([S-])(S)C=[NH2+].[H][H] | 46.2 | 65.8
N/C(O)=C(\Cl)CO | N/C(O)=C(\Cl)C=O.[H][H] | 9.2 | 77.8
OC1CCO[SiH2]1 | O=C1CCO[SiH2]1.[H][H] | 25.2 | 93.1
SPCCCBr | S=PCCCBr.[H][H] | 25.7 | 61.3
C/C(Br)=C(\N)CCl | C=C(Br)C(=N)CCl.[H][H] | 35.1 | 68.8